Easiest reactions found, calculated (gas phase, no zero-point energy; relative to separate molecules; products apart, ions in contact; closed-shell steps only; from a machine-learned potential)

From NC1(NO)CC1.NC1OC=C1F
* N[C@H]1O[C@H](N(O)C2(N)CC2)[C@@H]1F, barrier 3.27 ± 0.04 eV, energy change -1.58 ± 0.04 eV  (addition)


From C=C(CN)P1CCON1
* C=C(CN)P(=C)=N.C=O, barrier 1.67 ± 0.03 eV, energy change 0.58 ± 0.03 eV  (retro-[3+2] cycloaddition)
* CC1(P2CCON2)CN1, barrier 3.29 ± 0.03 eV, energy change 0.43 ± 0.03 eV
* C=CP(NO)C(=C)CN, barrier 3.41 ± 0.03 eV, energy change 0.54 ± 0.03 eV


From O=C=C([SiH3])CC(F)(F)F
* O=CC(=[SiH2])CC(F)(F)F, barrier 1.96 ± 0.03 eV, energy change 0.85 ± 0.03 eV  ([1,3] hydrogen shift)
* FC(F)(F)CC#CO[SiH3], barrier 2.24 ± 0.03 eV, energy change 0.64 ± 0.03 eV  ([1,3] shift of a group)
* O=C(F)C1([SiH3])CC1(F)F, barrier 2.95 ± 0.03 eV, energy change 0.63 ± 0.03 eV
* F.O=C=C([SiH3])C=C(F)F, barrier 3.28 ± 0.03 eV, energy change 1.29 ± 0.03 eV  (loss of hydrogen fluoride)
* O=C1[SiH2]C1CC(F)(F)F, barrier 3.52 ± 0.03 eV, energy change 1.29 ± 0.03 eV
* OC1=C(CC(F)(F)F)[SiH2]1, barrier 3.55 ± 0.03 eV, energy change 1.05 ± 0.03 eV
* O=C=C(CC(F)F)[SiH2]F, barrier 3.68 ± 0.03 eV, energy change -1.75 ± 0.03 eV
* O=C=C([SiH3])C(F)(F)CF, barrier 4.23 ± 0.03 eV, energy change 0.61 ± 0.03 eV


From COC(=O)C(=C=O)C[SiH3]
* COC(=O)C1(C=O)C[SiH2]1, barrier 1.68 ± 0.03 eV, energy change 0.22 ± 0.03 eV
* COC1O[SiH2]CC1=C=O, barrier 2.26 ± 0.03 eV, energy change -0.53 ± 0.03 eV
* CO[SiH2]CC(=C=O)C=O, barrier 2.47 ± 0.03 eV, energy change -0.65 ± 0.03 eV
* CO/C(O)=C1\C(=O)C1[SiH3], barrier 2.65 ± 0.03 eV, energy change 2.02 ± 0.03 eV
* COC1=C(C=O)C[SiH2]O1, barrier 2.82 ± 0.03 eV, energy change -1.01 ± 0.03 eV
* C.O=C=C1C[SiH2]OC1=O, barrier 3.37 ± 0.03 eV, energy change -1.36 ± 0.03 eV  (loss of methane)
* CO/C(O)=C1\C[SiH2]C1=O, barrier 3.77 ± 0.03 eV, energy change 0.39 ± 0.03 eV


From C[BH2-][S+]=C=NCCN
* CBS/C=N/CCN, barrier 0.65 ± 0.02 eV, energy change -1.03 ± 0.02 eV  ([1,3] hydrogen shift)


From CC(=O)C(=O)C(=O)S(C)=O
* CSOC(=O)C(C)=O.[C-]#[O+], barrier 0.72 ± 0.03 eV, energy change -0.70 ± 0.03 eV  (loss of carbon monoxide)
* C=C(O)C(=O)C(=O)S(C)=O, barrier 1.70 ± 0.03 eV, energy change 0.26 ± 0.03 eV
* C=C1OC1(O)C(=O)S(C)=O, barrier 2.77 ± 0.03 eV, energy change 1.42 ± 0.03 eV


From CCC(=O)/C=C1/CCN1
* CC/C(O)=C/C1=NCC1, barrier 0.48 ± 0.03 eV, energy change 0.16 ± 0.03 eV  ([1,5] hydrogen shift)
* C/C=C(O)/C=C1/CCN1, barrier 3.02 ± 0.03 eV, energy change 0.73 ± 0.03 eV  ([1,3] hydrogen shift)


From CC(=O)NCC=C=O.O
* CC(=O)NCC=C(O)O, barrier 1.51 ± 0.03 eV, energy change -0.56 ± 0.03 eV  (addition)
* CC(=O)NCCC(=O)O, barrier 1.73 ± 0.03 eV, energy change -1.75 ± 0.03 eV  (addition)


From C/C=C(\C)C(C)(O)C(C)=O
* C/C=C(\C)[C@]1(C)O[C@@]1(C)O, barrier 2.36 ± 0.02 eV, energy change 0.74 ± 0.02 eV
* C=C(C(C)=O)/C(C)=C/C.O, barrier 3.07 ± 0.02 eV, energy change 0.66 ± 0.02 eV  (loss of water)
* C=C(O)C(C)(O)/C(C)=C/C, barrier 3.16 ± 0.02 eV, energy change 0.61 ± 0.02 eV  ([1,3] hydrogen shift)
* C=C1[C@H](C)O[C@@H](C)[C@]1(C)O, barrier 3.65 ± 0.02 eV, energy change 0.23 ± 0.02 eV


From C[C@]1(N)C[C@@]1(C)OC=O
* C=C(C)C(C)=N.O=CO, barrier 1.38 ± 0.03 eV, energy change -0.15 ± 0.03 eV  (loss of formic acid)
* C[C@]12C[C@@]1(C)O[C@@H](O)N2, barrier 1.83 ± 0.03 eV, energy change 0.20 ± 0.03 eV
* C[C@@]1(O)C[C@]1(C)NC=O, barrier 2.27 ± 0.03 eV, energy change -0.22 ± 0.03 eV
* C=C1CC1(C)N.O=CO, barrier 2.46 ± 0.03 eV, energy change 1.13 ± 0.03 eV  (loss of formic acid)
* CC(=O)C(C)(N)CC=O, barrier 2.57 ± 0.03 eV, energy change -0.62 ± 0.03 eV
* CC1=CC1(C)N.O=CO, barrier 2.58 ± 0.03 eV, energy change 1.49 ± 0.03 eV  (loss of formic acid)


From CCC(O)C(=C=O)C(O)(O)Br
* Br.CCC(O)C(=C=O)C(=O)O, barrier 0.41 ± 0.03 eV, energy change -0.46 ± 0.03 eV  (loss of hydrogen bromide)
* CCC(O)C(=C=O)C(=O)Br.O, barrier 1.74 ± 0.03 eV, energy change -0.19 ± 0.03 eV  (loss of water)
* CC[C@H](O)[C@@H](C(=O)O)C(=O)Br, barrier 2.15 ± 0.03 eV, energy change -1.48 ± 0.03 eV
* CCC=O.OC#CC(O)(O)Br, barrier 2.30 ± 0.03 eV, energy change 2.24 ± 0.03 eV
* CCC(O)C#CO.O=C(O)Br, barrier 2.38 ± 0.04 eV, energy change 1.49 ± 0.03 eV


From C=[O+]CC(F)F
* COC[C+](F)F, barrier 1.65 ± 0.02 eV, energy change 0.89 ± 0.02 eV  ([1,4] hydrogen shift)
* C=[O+]C(C)(F)F, barrier 1.80 ± 0.02 eV, energy change -0.42 ± 0.02 eV
* C=[O+]C(F)CF, barrier 1.96 ± 0.02 eV, energy change 0.12 ± 0.02 eV
* C=[O+]/C=C/F.F, barrier 3.10 ± 0.02 eV, energy change 0.73 ± 0.02 eV  (loss of hydrogen fluoride)